C=CCCC(=O)O with 6 partners: lowest calculated barriers found (gas phase, no zero-point energy; reactants and products apart; closed-shell steps only; ±0.6 kcal/mol)

barrier and reaction energy in kcal/mol
hydrogen cyanide → C=CCCC(=O)OC=N   24   -3
1,3-butadiene → O=C(O)CCC1CC=CCC1   24   -43
hydrogen bromide → C=CCCC(=O)Br.O   26   8
phenol → O=C(O)CC[C@@H]1C[C@H]2C=C[C@@H]1C=C2O   38   2
hydrazine → C=CCCC(=O)NN.O   42   -7
water → C=CCCC(O)(O)O   42   2